Calculated reaction energies (electronic energies, gas phase; products apart; from a machine-learned potential, ±0.03 eV)

Start: OC(O)(CC(F)(F)F)c1cccs1

| product | reaction energy (eV) |
|---|---|
| O.O=C(CC(F)(F)F)c1cccs1 | 0.22 |
| O.O/C(=C\C(F)(F)F)c1cccs1 | 0.67 |
| O[C@]1(CC(F)(F)F)O[C@@]12CC=CS2 | 1.34 |
| O=C(O)CC(F)(F)F.c1ccsc1 | 0.03 |
| F.OC(O)(C=C(F)F)c1cccs1 | 1.46 |
| O[C@]1(CC(F)(F)F)O[C@]12C=CCS2 | 1.30 |

---

Start: C=C1S[C@]1(C)C[C@H](C)O

| product | reaction energy (eV) |
|---|---|
| C=C(S)/C(C)=C\C(C)O | -0.09 |

---

Start: NCCC1=NC(OCl)=NC1

| product | reaction energy (eV) |
|---|---|
| NCCC1C=NC(OCl)=N1 | 0.19 |
| NCCc1c[nH]c(OCl)n1 | -0.32 |
| NC/C=C1\CN=C(OCl)N1 | 0.31 |
| N[C@H]1C[C@@]12CNC(OCl)=N2 | 0.64 |

---

Start: CC1(Br)CCCO1

| product | reaction energy (eV) |
|---|---|
| Br.C=C1CCCO1 | 1.03 |
| C[C@H]1OCC[C@H]1Br | 0.29 |
| CC(=O)CCCBr | -0.05 |
| BrCC1CCCO1 | 0.33 |
| C=C(Br)CCCO | 0.82 |
| C=CCC(C)(O)Br | 0.42 |